Lowest calculated barriers found (gas phase, electronic energies; reactants and products apart; closed-shell steps only)

# CC(C=N)=C(Cl)Cl

| product | reaction energy (kcal/mol) | barrier (kcal/mol) |
|---|---|---|
| CC1=CNC1(Cl)Cl | +17 ± 1 | 50 ± 1 |
| CC1(C(Cl)Cl)C=N1 | +25 ± 1 | 77 ± 2 |
| C#N.CC=C(Cl)Cl | +12 ± 1 | 104 ± 1 |

# CP(C)CC(C)(C)N

| product | reaction energy (kcal/mol) | barrier (kcal/mol) |
|---|---|---|
| C=C(C)C.CP(C)N | +13 ± 1 | 63 ± 1 |
| CC(C)=CP(C)C.N | +14 ± 1 | 67 ± 1 |
| C=C(C)CP(C)C.N | +15 ± 1 | 75 ± 1 |
| CC(C)=N.CP(C)C | +15 ± 1 | 97 ± 1 |
| C.CC(=N)CP(C)C | +12 ± 1 | 99 ± 1 |
| C.C/C(N)=C\P(C)C | +14 ± 1 | 100 ± 1 |
| CP(C)NC(C)(C)C | -5 ± 1 | 113 ± 1 |
| CC(CN)CP(C)C | +5 ± 1 | 113 ± 1 |

# CC(=O)CC/[O+]=C(\O)CB(O)O

| product | reaction energy (kcal/mol) | barrier (kcal/mol) |
|---|---|---|
| CC(=[OH+])CCOC(=O)CB(O)O | +2 ± 1 | 9 ± 1 |
| C=C(O)[O+](CCC(C)=O)B(O)O | +24 ± 1 | 47 ± 1 |
| C=C(O)CC/[O+]=C(\O)CB(O)O | +15 ± 1 | 74 ± 1 |
| C/C(O)=C/C/[O+]=C(\O)CB(O)O | +10 ± 1 | 81 ± 1 |

# C[C@H](F)O[C@H](C)C#CN

| product | reaction energy (kcal/mol) | barrier (kcal/mol) |
|---|---|---|
| CC(=O)F.CC=C=CN | -6 ± 1 | 46 ± 1 |
| CC(O)F.CC=C=C=N | +17 ± 1 | 66 ± 1 |
| C[C@H](F)O[C@H](C)C=C=N | -12 ± 1 | 77 ± 1 |

# C=CSCCS.FC1=C2CP12

| product | reaction energy (kcal/mol) | barrier (kcal/mol) |
|---|---|---|
| C=CS[C@H](CS)[C@H]1CP=C1F | -69 ± 1 | 10 ± 1 |

# C=C(F)c1nc(=S)oo1.C[C@H]1O[C@H](N)S1

| product | reaction energy (kcal/mol) | barrier (kcal/mol) |
|---|---|---|
| C=CF.C[C@H]1O[C@H](Nc2nc(=S)oo2)S1 | -4 ± 1 | 85 ± 1 |